Ring closure (ring of 4): 12 computed examples (gas phase, no zero-point energy; closed-shell steps only; from a machine-learned potential)

barrier, reaction energy in kJ/mol
C=NC1=C=C(Cl)CCC1O | OC1CCC(Cl)=C2CN=C21 | 76 ± 3 | -111 ± 3
C=CC(=O)NCNC | CNCNC1=CCO1 | 260 ± 2 | 175 ± 2
BC(=C)C(C)(N)CCC | [BH2-]=C1C[NH2+]C1(C)CCC | 195 ± 3 | 148 ± 3
N=C(N)/C(F)=C/F | NC1=C(F)C(F)N1 | 203 ± 2 | 85 ± 2
C=NC(F)=C=C(CN)OC | CO/C(CN)=C1\CN=C1F | 138 ± 3 | -58 ± 3
C=C(C)/C(O)=C(\C)N | CC1=C(O)C(C)(N)C1 | 163 ± 2 | 26 ± 2
CC(C)/C=C(/C#N)C=O | CC(C)C1OC=C1C#N | 202 ± 3 | 80 ± 3
C=C/C=C(\C)C(C)S | C[C@@H](S)[C@@]1(C)C=CC1 | 202 ± 2 | 46 ± 2
C=C(N)C1CC1=S | C=C1[NH2+][C@@]2([S-])C[C@@H]12 | 111 ± 2 | 106 ± 2
N#CC(=O)C(=C=O)CF | N#CC1=C(CF)C(=O)O1 | 81 ± 3 | 70 ± 3
FC1=CC(=S)CC1 | FC12C=C(CC1)S2 | 414 ± 9 | 406 ± 9
C=N/C(C)=C1\NN1C | CC1=NCC12NN2C | 141 ± 2 | -37 ± 2